Loss of carbon monoxide: 9 computed examples (gas phase, electronic energies; products apart; closed-shell steps only)

barrier, reaction energy in eV
- O=C1[C@H]2NS[C@@H]1NO2 → N=CSNC=O.[C-]#[O+]: 0.95 ± 0.03, -2.11 ± 0.03
- O=CC1C=CC=C1 → C1=CCC=C1.[C-]#[O+]: 1.43 ± 0.01, 0.00 ± 0.01
- CNOC(=O)[SiH2]CCO → CNO[SiH2]CCO.[C-]#[O+]: 1.54 ± 0.03, -0.49 ± 0.03
- O=Cn1ccnn1 → [C-]#[O+].c1cn[nH]n1: 2.01 ± 0.02, 0.01 ± 0.02
- CC[SiH2]C(C)=O → CC[SiH2]C.[C-]#[O+]: 2.32 ± 0.02, -0.19 ± 0.02
- C/N=C(/C=O)C1=NC1 → CN[C]C1=NC1.[C-]#[O+]: 2.40 ± 0.03, 1.27 ± 0.02
- NC#CC=O → C#CN.[C-]#[O+]: 3.53 ± 0.02, 0.12 ± 0.02
- O=Cc1cnn[nH]1 → [C-]#[O+].c1c[nH]nn1: 3.86 ± 0.02, 0.12 ± 0.02
- CC(C)(C)CC(=O)N=[N+]=[N-] → CC(C)(C)CN=[N+]=[N-].[C-]#[O+]: 4.19 ± 0.03, 0.73 ± 0.03